Computed reactions, easiest found (electronic energies, gas phase; relative to separate molecules; products apart, ions in contact; closed-shell steps only; from a machine-learned potential)

# CCCCC(C)(O)OC

| product | reaction energy (kJ/mol) | barrier (kJ/mol) |
|---|---|---|
| CCCCC(C)=O.CO | 43 ± 2 | 188 ± 2 |
| C=C(CCCC)OC.O | 72 ± 2 | 271 ± 2 |
| CCC/C=C(/C)OC.O | 84 ± 2 | 278 ± 2 |
| C=C(O)CCCC.CO | 92 ± 2 | 289 ± 2 |
| CCC/C=C(\C)O.CO | 91 ± 2 | 291 ± 2 |
| C.CCCCC(=O)OC | -23 ± 2 | 331 ± 2 |
| CCCC.COC(C)=O | -13 ± 2 | 337 ± 2 |

# CCC1(C(=O)O)CC1(N)N

| product | reaction energy (kJ/mol) | barrier (kJ/mol) |
|---|---|---|
| CCC(CC(=N)N)=C(O)O | -5 ± 3 | 102 ± 3 |
| CCC(C)(C(=N)N)C(=O)O | -81 ± 3 | 213 ± 3 |
| CCC(CC(=N)N)C(=O)O | -89 ± 3 | 254 ± 3 |
| CC[C@@]12C[C@]1(N)NC2=O.O | 117 ± 3 | 272 ± 3 |
| CC[C@@]12C[C@]1(N)NC2(O)O | 115 ± 3 | 281 ± 3 |

# CC1=C2SC12C.CC1=CCC1

| product | reaction energy (kJ/mol) | barrier (kJ/mol) |
|---|---|---|
| CC1=C[C@@H]([C@H]2SC(C)=C2C)C1 | -325 ± 3 | 43 ± 3 |

# C=CC[SiH](C)NC(=C)CO[SiH3]

| product | reaction energy (kJ/mol) | barrier (kJ/mol) |
|---|---|---|
| C[C@@H]1CC(CO[SiH3])=N[Si@@H](C)C1 | -78 ± 3 | 222 ± 3 |
| C=C(CO[SiH3])/N=[SiH]/C.C=CC | 205 ± 3 | 223 ± 3 |
| C=C(CO[SiH3])/[NH+]=[Si-]\C.C=CC | 170 ± 3 | 260 ± 3 |
| C=CC[SiH](C)[NH2+]C(=C)[CH-]O[SiH3] | 255 ± 3 | 326 ± 3 |
| C.C=CC/[SiH]=N\C(=C)CO[SiH3] | 207 ± 3 | 341 ± 3 |
| C=CC[Si](C)(NC(=C)C)O[SiH3] | -222 ± 3 | 344 ± 3 |

# C=C(O)C(=C)C=C=C=O

| product | reaction energy (kJ/mol) | barrier (kJ/mol) |
|---|---|---|
| C#CC(=O)CC(O)=C=C | 73 ± 2 | 178 ± 2 |

# NP(CCl)N=C=O

| product | reaction energy (kJ/mol) | barrier (kJ/mol) |
|---|---|---|
| NCP(Cl)N=C=O | -12 ± 2 | 208 ± 2 |
| NC(=O)/N=P/CCl | 102 ± 2 | 221 ± 2 |
| N#COP(N)CCl | 85 ± 2 | 234 ± 2 |
| N#CO.N=PCCl | 277 ± 2 | 243 ± 2 |
| N=C=O.N=PCCl | 174 ± 2 | 248 ± 2 |
| N/P=N/C(=O)CCl | 53 ± 2 | 261 ± 2 |
| N/P=C/Cl.N=C=O | 179 ± 2 | 276 ± 2 |
| CCl.N=PN=C=O | 100 ± 2 | 352 ± 2 |

# CCCOCCF

| product | reaction energy (kJ/mol) | barrier (kJ/mol) |
|---|---|---|
| C=COCCC.F | 31 ± 2 | 272 ± 2 |
| C=CC.OCCF | 61 ± 2 | 303 ± 2 |
| C=C.COCCF | 120 ± 2 | 374 ± 2 |
| CCCOC(C)F | -55 ± 2 | 448 ± 2 |

# CSCC(=O)C(O)=S

| product | reaction energy (kJ/mol) | barrier (kJ/mol) |
|---|---|---|
| CSCC1(O)SC1=O | 59 ± 2 | 93 ± 2 |
| CSCC(=O)C(=O)S | -12 ± 2 | 141 ± 2 |
| CS/C=C(/O)C(=O)S | 16 ± 2 | 203 ± 3 |
| CS/C=C(/O)C(O)=S | 14 ± 2 | 298 ± 2 |
| CSCC=O.O=C=S | -34 ± 2 | 337 ± 2 |

# CNC(C)(Br)N(C)CO

| product | reaction energy (kJ/mol) | barrier (kJ/mol) |
|---|---|---|
| C=O.CNC(C)(Br)NC | 69 ± 3 | 180 ± 3 |
| C=O.CN/C(C)=[NH+]\C.[Br-] | -26 ± 3 | 192 ± 3 |
| C=C([NH2+]C)N(C)CO.[Br-] | 27 ± 3 | 299 ± 3 |

# CC(F)(C=C=N)N=C=O

| product | reaction energy (kJ/mol) | barrier (kJ/mol) |
|---|---|---|
| C/C(F)=C\C(=N)OC#N | 58 ± 3 | 153 ± 3 |
| C/C(F)=C\C#N.N=C=O | -37 ± 3 | 200 ± 3 |
| C#CNC(=O)/N=C(\C)F | 53 ± 3 | 204 ± 3 |
| C[C@@]1(F)[C@@H](C#N)N1C=O | 33 ± 3 | 277 ± 3 |
| CC(F)(CC#N)N=C=O | -111 ± 3 | 281 ± 3 |

# O=C[C@@]1(F)C=C[C@H]1F

| product | reaction energy (kJ/mol) | barrier (kJ/mol) |
|---|---|---|
| O=C/C(F)=C\C=C\F | -47 ± 2 | 84 ± 2 |
| FC1=CCC1F.[C-]#[O+] | -7 ± 2 | 204 ± 2 |
| F.O=C=C1C=CC1F | 62 ± 2 | 317 ± 2 |

# C/C=N/SC.N=CC(=O)F

| product | reaction energy (kJ/mol) | barrier (kJ/mol) |
|---|---|---|
| C=CN(SC)C(N)C(=O)F | -47 ± 3 | 116 ± 3 |
| C=CN(SC)C(O)(F)C=N | 3 ± 3 | 134 ± 3 |
| CC#[N+]SC.N/C=C(\[O-])F | 166 ± 9 | 180 ± 9 |